Computed reactions, easiest found (gas phase, no zero-point energy; relative to the pair in contact)

reactant: O=CCc1ccco1.O=[N+]=O
product: O=[N+]([O-])OC/C=C1\C=CC=[O+]1
reaction energy: -0.6 ± 0.8 kcal/mol
barrier: 34.0 ± 0.8 kcal/mol

reactant: O=CCc1ccco1.O=[N+]=O
product: O=[N+]([O-])O/C=C\C1C=CC=[O+]1
reaction energy: 6.6 ± 0.8 kcal/mol
barrier: 48.8 ± 0.9 kcal/mol

reactant: O=CCc1ccco1.O=[N+]=O
product: O=[N+]([O-])C1C=C[O+]=C1/C=C\O
reaction energy: -25.0 ± 0.8 kcal/mol
barrier: 79.2 ± 0.8 kcal/mol

reactant: CC(=O)c1ccncc1.O=[N+]=O
product: CC(=O)C1=CC=[N+]=CC1[N+](=O)[O-]
reaction energy: 1.1 ± 0.8 kcal/mol
barrier: 1.6 ± 0.9 kcal/mol

reactant: CC=O.O=[N+]=O
product: C=CO[N+](=O)O
reaction energy: 23.9 ± 0.4 kcal/mol
barrier: 46.7 ± 0.4 kcal/mol

reactant: CC=O.O=[N+]=O
product: O=[N+]1OCCO1
reaction energy: 8.2 ± 0.4 kcal/mol
barrier: 51.7 ± 0.4 kcal/mol

reactant: COc1ccc(CC=O)cc1.O=[N+]=O
product: C[O+]=C1C=CC(=CCO[N+](=O)[O-])C=C1
reaction energy: -4.7 ± 1.0 kcal/mol
barrier: 30.2 ± 1.0 kcal/mol